Loss of carbon monoxide: 6 computed examples (gas phase, electronic energies; products apart; closed-shell steps only; ±2 kJ/mol)

(barrier, reaction energy; kJ/mol)
- CO[SiH](C)C=O → CO[SiH2]C.[C-]#[O+]: 189, -8
- C[C@H]1SC(=O)[C@H]1O → CC(S)C=O.[C-]#[O+]: 191, 32
- NCNSC(=O)Br → NCNSBr.[C-]#[O+]: 212, 25
- C=C(C=C=O)C(C)S → C=C1CSC1C.[C-]#[O+]: 213, 11
- C[C@H]1SC(=O)[C@H]1O → C[C@H]1S[C@H]1O.[C-]#[O+]: 234, 60
- CCC(O)C(=O)Br → CCC(O)Br.[C-]#[O+]: 237, 30